Calculated reactions and barriers (gas phase, electronic energies; products apart; closed-shell steps only)

reactant: C[C@@]1([C@@H](N)C#C[C@H:1]2[CH2:2][NH:3]2)CO1
product: C[C@@]1([C@@H](N)C#C/[CH:1]=[N:3]/[CH3:2])CO1
bonds: broken C1–C2, N3–H4; formed C2–H4
barrier: 72 ± 1 kcal/mol
reaction energy: -11 ± 1 kcal/mol

reactant: C[C@@]1([C@@H:1]([NH2:2])[C:3]#C[C@H]2CN2)CO1
product: C(C1CN1)#[CH:3].CC1([CH:1]=[NH:2])CO1
bonds: broken C1–C3, N2–H4; formed C3–H4
barrier: 84 ± 1 kcal/mol
reaction energy: 24 ± 1 kcal/mol

reactant: C[C@@]1([C@@H](N)[C:1]#C[C@H:2]2[CH2:3][NH:4]2)CO1
product: C[C@@]1([C@@H](N)[CH:1]=C=[CH:2][CH:3]=[NH:4])CO1
bonds: broken C2–N4, C3–H5; formed C1–H5
barrier: 93 ± 2 kcal/mol
reaction energy: -20 ± 1 kcal/mol

reactant: C[C@@]1([C@@H](N)C#[C:1][C@H:2]2C[NH:3]2)CO1
product: C1[CH:2]=[N:3]1.C[C@@]1([C@@H](N)C#[CH:1])CO1
bonds: broken C1–C2, N3–H4; formed C1–H4
barrier: 111 ± 1 kcal/mol
reaction energy: 35 ± 1 kcal/mol

reactant: CN(N)C[C:1](C#N)([OH:2])[F:3]
product: CN(N)C[C:1](C#N)=[O:2].[FH:3]
bonds: broken C1–F3, O2–H4; formed F3–H4
barrier: 52 ± 1 kcal/mol
reaction energy: 11 ± 1 kcal/mol

reactant: C[N:1]([NH2:2])[CH2:3]C(O)(F)C#N
product: C/[N:1]=[CH:3]/C(O)(F)C#N.[NH3:2]
bonds: broken N1–N2, C3–H4; formed N2–H4
barrier: 66 ± 1 kcal/mol
reaction energy: -8 ± 1 kcal/mol

reactant: CN(N)[CH2:1][C:2](O)(C#N)[F:3]
product: CN(N)/[CH:1]=[C:2](/O)C#N.[FH:3]
bonds: broken C1–H4, C2–F3; formed F3–H4
barrier: 67 ± 1 kcal/mol
reaction energy: 18 ± 1 kcal/mol

reactant: C[N:1]([NH2:2])[CH2:3]C(O)(F)C#N
product: C/[N:1]=[CH:3]\C(O)(F)C#N.[NH3:2]
bonds: broken N1–N2, C3–H4; formed N2–H4
barrier: 67 ± 1 kcal/mol
reaction energy: 1 ± 1 kcal/mol

reactant: CC([CH:3](C[SiH3])[C:2](C)(C)[CH2:1]C)=[O:4]
product: C/C(=[CH:3]\C[SiH3])[OH:4].C[CH:1]=[C:2](C)C
bonds: broken C1–H5, C2–C3; formed O4–H5
barrier: 58 ± 1 kcal/mol
reaction energy: 31 ± 1 kcal/mol

reactant: CCCC(C)[N:1]([OH:2])[SH:3]
product: CCCC(C)[N:1]=[S:3].[OH2:2]
bonds: broken N1–O2, S3–H4; formed O2–H4
barrier: 38 ± 1 kcal/mol
reaction energy: -12 ± 2 kcal/mol

reactant: CCC[CH:1](C)[N:2](S)[OH:3]
product: CCC/[C:1](C)=[N:2]/S.[OH2:3]
bonds: broken C1–H4, N2–O3; formed O3–H4
barrier: 51 ± 1 kcal/mol
reaction energy: -32 ± 1 kcal/mol

reactant: CCCC(C)[N:1]([OH:2])[SH:3]
product: CCCC(C)[N:1]=[O:2].[SH2:3]
bonds: broken N1–S3, O2–H4; formed S3–H4
barrier: 52 ± 2 kcal/mol
reaction energy: 11 ± 1 kcal/mol

reactant: C[N:1](C[SH:2])/N=C/O
product: C[NH+:1](C[S-:2])/N=C/O
bonds: broken S2–H3; formed N1–H3
barrier: 31 ± 1 kcal/mol
reaction energy: 23 ± 1 kcal/mol

reactant: CN(CS)/[N:1]=C/[OH:2]
product: CN(CS)[NH:1]C=[O:2]
bonds: broken O2–H3; formed N1–H3
barrier: 37 ± 1 kcal/mol
reaction energy: -10 ± 1 kcal/mol

reactant: C[N:1](CS)/N=[CH:2]/O
product: C[NH+:1](CS)/N=[C-:2]/O
bonds: broken C2–H3; formed N1–H3
barrier: 53 ± 1 kcal/mol
reaction energy: 46 ± 1 kcal/mol

reactant: C[N:1](/N=C/O)[CH2:2][SH:3]
product: C[NH:1]/N=C/O.[CH2:2]=[S:3]
bonds: broken N1–C2, S3–H4; formed N1–H4
barrier: 94 ± 1 kcal/mol
reaction energy: 26 ± 1 kcal/mol

reactant: C#Cc1n[n:1]n([OH:2])c1C
product: C#Cc1n[nH:1][n+]([O-:2])c1C
bonds: broken O2–H3; formed N1–H3
barrier: 42 ± 1 kcal/mol
reaction energy: 5 ± 1 kcal/mol

reactant: On1nnc(C#[CH:1])c1[CH3:2]
product: On1nnc(=C=[CH2:1])c1=[CH2:2]
bonds: broken C2–H3; formed C1–H3
barrier: 58 ± 1 kcal/mol
reaction energy: 23 ± 1 kcal/mol

reactant: C#Cc1nnn([OH:1])[c:2]1C
product: C#CC1=NN=[N+]([O-:1])[CH:2]1C
bonds: broken O1–H3; formed C2–H3
barrier: 80 ± 1 kcal/mol
reaction energy: 18 ± 1 kcal/mol

reactant: C#Cc1n[n:1]n(O)c1[CH3:2]
product: C#CC1=N[NH:1]N(O)C1=[CH2:2]
bonds: broken C2–H3; formed N1–H3
barrier: 103 ± 1 kcal/mol
reaction energy: 29 ± 1 kcal/mol